Computed reactant, transition state and product (gas phase, electronic energies; from a machine-learned potential, ±0.6 kcal/mol)

NC(NC1CC1)C(=O)O → N=CC(=O)O.NC1CC1

Start (Å)
N -0.01 -0.91 0.48
C -0.66 -0.70 -0.78
C 0.15 0.14 -1.76
O 1.32 0.41 -1.66
O -0.61 0.53 -2.81
C -0.16 0.17 1.42
C 0.96 0.50 2.34
C 0.55 1.50 1.29
N -0.83 -1.99 -1.43
H 0.97 -1.13 0.33
H -1.60 -0.18 -0.58
H -0.03 1.00 -3.41
H -1.16 0.20 1.84
H 0.73 0.70 3.38
H 1.89 -0.02 2.18
H 1.21 1.62 0.45
H 0.02 2.38 1.61
H -1.30 -2.62 -0.79
H -1.40 -1.90 -2.27

Saddle point (Å), 53.5 kcal/mol above the start
N 0.07 -0.75 0.25
C -0.57 -0.45 -1.09
C 0.56 -0.14 -2.04
O 1.74 -0.32 -1.81
O 0.12 0.32 -3.22
C -0.35 0.02 1.40
C 0.67 0.43 2.41
C 0.04 1.46 1.50
N -1.13 -1.75 -1.32
H 1.08 -0.79 0.14
H -1.24 0.41 -1.00
H 0.89 0.40 -3.79
H -1.34 -0.26 1.74
H 0.39 0.42 3.45
H 1.69 0.16 2.21
H 0.66 1.86 0.70
H -0.68 2.15 1.91
H -0.49 -1.77 0.05
H -2.08 -1.70 -1.66

Product (Å), 14.7 kcal/mol from the start
N -0.04 -1.13 1.12
C -1.11 -0.67 -2.08
C 0.26 -0.19 -2.45
O 1.15 -0.08 -1.64
O 0.41 0.10 -3.74
C -0.16 -0.01 2.03
C 1.05 0.71 2.57
C 0.16 1.35 1.52
N -2.00 -0.82 -2.97
H 0.66 -0.92 0.41
H -1.21 -0.87 -1.01
H 1.32 0.40 -3.85
H -1.00 -0.10 2.69
H 1.02 1.10 3.57
H 2.01 0.36 2.24
H 0.56 1.42 0.52
H -0.47 2.18 1.83
H 0.27 -1.95 1.61
H -2.86 -1.16 -2.54

Bond lengths, start to saddle to product (Å; atoms in order): N1-C2 1.44, 1.51, 3.40; N9-H18 1.01, 1.51, 5.24; N1-H18 2.49, 1.18, 1.01


O=c1[nH]c(Br)no1 → Oc1nc(Br)no1 ([1,3] hydrogen shift)

Start (Å)
O -0.03 -0.02 2.36
C 0.21 0.01 1.20
N -0.65 -0.06 0.12
C 0.10 0.01 -1.01
Br -0.62 -0.04 -2.71
N 1.36 0.11 -0.78
O 1.45 0.11 0.64
H -1.65 -0.14 0.19

Saddle point (Å), 56.6 kcal/mol above the start
O -0.37 -0.05 2.12
C 0.20 0.01 1.00
N -0.68 -0.06 0.00
C 0.10 0.01 -1.11
Br -0.54 -0.04 -2.84
N 1.37 0.11 -0.86
O 1.44 0.11 0.59
H -1.35 -0.12 1.12

Product (Å), 6.8 kcal/mol from the start
O -0.28 -0.04 2.06
C 0.02 -0.01 0.78
N -0.78 -0.07 -0.24
C 0.13 0.01 -1.26
Br -0.38 -0.02 -3.04
N 1.38 0.11 -0.92
O 1.31 0.10 0.50
H -1.24 -0.12 2.13

Bond lengths, start to saddle to product (Å; atoms in order): N3-H8 1.00, 1.31, 2.41; O1-H8 2.72, 1.41, 0.96


C=CC(Cl)(CO)CCO → C=C/C(=C/CO)CO.Cl (loss of hydrogen chloride)

Start (Å)
C -2.40 -0.04 1.26
C -1.22 0.58 1.28
C -0.02 0.20 0.47
Cl 1.22 -0.37 1.71
C 0.60 1.43 -0.20
O 0.84 2.49 0.69
C -0.28 -0.93 -0.52
C 0.77 -1.18 -1.60
O 2.10 -1.33 -1.13
H -2.60 -0.90 0.64
H -3.21 0.32 1.88
H -1.07 1.43 1.93
H -0.13 1.80 -0.93
H 1.51 1.13 -0.72
H 1.54 2.21 1.29
H -1.20 -0.70 -1.05
H -0.46 -1.85 0.05
H 0.47 -2.06 -2.16
H 0.79 -0.35 -2.30
H 2.08 -1.67 -0.23

Saddle point (Å), 40.6 kcal/mol above the start
C -2.63 0.21 0.98
C -1.43 0.82 0.95
C -0.36 0.42 0.08
Cl 1.57 -0.92 1.89
C 0.75 1.41 -0.07
O 1.07 2.04 1.14
C -0.30 -0.87 -0.54
C 0.68 -1.20 -1.66
O 2.03 -1.04 -1.31
H -2.86 -0.66 0.37
H -3.41 0.58 1.62
H -1.24 1.68 1.57
H 0.34 2.18 -0.75
H 1.61 0.96 -0.55
H 1.43 1.32 1.69
H -1.26 -1.37 -0.64
H 0.19 -1.29 0.42
H 0.48 -2.23 -1.97
H 0.50 -0.56 -2.53
H 2.14 -1.26 -0.37

Product (Å), 8.5 kcal/mol from the start
C -2.98 0.25 0.31
C -1.76 0.69 0.64
C -0.54 0.37 -0.11
Cl 1.24 -0.65 2.94
C 0.49 1.48 -0.24
O 1.65 1.25 0.56
C -0.31 -0.86 -0.61
C 0.93 -1.23 -1.36
O 2.11 -1.24 -0.53
H -3.15 -0.36 -0.56
H -3.85 0.52 0.91
H -1.64 1.35 1.49
H 0.06 2.42 0.11
H 0.78 1.60 -1.28
H 2.09 0.47 0.17
H -1.03 -1.64 -0.41
H 1.36 0.30 2.05
H 0.81 -2.21 -1.83
H 1.15 -0.52 -2.15
H 1.91 -1.76 0.25

Bond lengths, start to saddle to product (Å; atoms in order): C3-Cl4 1.84, 2.97, 3.68; C7-H17 1.09, 1.16, 3.35; Cl4-H17 2.78, 2.05, 1.31